Retro-[2+1] cycloaddition, calculated barrier and reaction energy (electronic energies, gas phase; products apart)

barrier, reaction energy in kcal/mol
CO[C@]1([C@]2(C)OC2=O)CCO1>>COC1(C(C)=O)CCO1.[C-]#[O+]  30.4 ± 0.5  -12.0 ± 0.4
CC#CC1OC1=O>>CC#CC=O.[C-]#[O+]  31.9 ± 0.3  -12.3 ± 0.3
C#C/N=C1\OC1F>>O=CF.[C-]#[N+]C#C  24.6 ± 0.5  -9.4 ± 0.5
O=C1[C@H]2[C@@H](F)O[C@@]12Cl>>FC1C=C(Cl)O1.[C-]#[O+]  28.2 ± 0.6  -20.9 ± 0.6